Loss of fluoromethane, calculated (gas phase, electronic energies; relative to separate molecules; products apart, ions in contact; closed-shell steps only)

(barrier, reaction energy; kcal/mol)
OC(Cl)CF → CF.O=CCl: 91 ± 1, 13 ± 1
CCC(=N)OC(F)OC → CCC(=N)OC=O.CF: 78 ± 1, 8 ± 1
CC1=CCCN(C)C1(O)CF → CC1=CCCN(C)C1=O.CF: 82 ± 1, -5 ± 1
C=[N+](C)[O-].O=C(F)CF → C=C([O-])F.C=[N+]=O.CF: 93 ± 2, 53 ± 2
NC1=CCCC1CF → CF.NC1=CCC=C1: 82 ± 1, 24 ± 1